Calculated start, saddle point and product (electronic energies, gas phase; ±0.6 kcal/mol)

C=CC(CCOC)SS → COCCC1C(C)S1=S

Reactant (Å):
C -0.141 -0.257 -2.512
C -0.241 -1.314 -1.704
C 0.159 -1.343 -0.263
C 0.230 -0.001 0.448
C -1.143 0.646 0.594
O -1.081 1.946 1.141
C -0.805 1.953 2.523
S 1.743 -2.275 -0.122
S 3.081 -1.049 -1.043
H -0.405 -0.336 -3.556
H 0.195 0.708 -2.159
H -0.571 -2.261 -2.112
H -0.515 -2.011 0.283
H 0.675 -0.162 1.430
H 0.890 0.677 -0.095
H -1.615 0.753 -0.379
H -1.789 0.010 1.214
H 0.199 1.582 2.745
H -1.534 1.347 3.071
H -0.876 2.984 2.856
H 2.866 -1.431 -2.312

Transition state (Å), 20.6 kcal/mol above it:
C 0.394 -0.493 -2.471
C -0.161 -1.432 -1.594
C 0.096 -1.386 -0.153
C 0.216 -0.050 0.541
C -1.125 0.676 0.551
O -1.042 1.991 1.050
C -0.820 2.043 2.441
S 1.718 -2.329 -0.315
S 2.950 -1.032 -1.174
H 0.209 -0.635 -3.528
H 0.417 0.545 -2.153
H -0.560 -2.359 -1.983
H -0.527 -2.091 0.399
H 0.572 -0.223 1.557
H 0.962 0.569 0.042
H -1.502 0.766 -0.466
H -1.859 0.102 1.132
H 0.179 1.692 2.711
H -1.562 1.444 2.979
H -0.918 3.082 2.740
H 1.685 -0.711 -2.262

Product (Å), at 7.5 kcal/mol:
C 0.330 -0.533 -2.495
C 0.020 -1.640 -1.535
C -0.006 -1.432 -0.066
C 0.229 -0.083 0.547
C -1.088 0.688 0.621
O -0.920 2.033 1.003
C -0.570 2.184 2.361
S 1.478 -2.399 -0.624
S 3.067 -1.259 -0.735
H 0.320 -0.907 -3.516
H -0.405 0.268 -2.410
H -0.610 -2.439 -1.905
H -0.668 -2.088 0.489
H 0.657 -0.215 1.541
H 0.951 0.482 -0.040
H -1.554 0.717 -0.363
H -1.781 0.185 1.307
H 0.423 1.783 2.577
H -1.300 1.689 3.010
H -0.570 3.249 2.571
H 1.319 -0.116 -2.291

Changing bonds at start, saddle and product (Å; atoms numbered as listed): S9–H21 1.34, 1.70, 2.60; C1–H21 3.23, 1.33, 1.09; C2–S8 2.71, 2.45, 1.88


C=C=NC(C)(CC)OC → C=C(CC)OC.CC#N

Reactant (Å):
C -2.669 1.452 -0.433
C -1.388 1.279 -0.190
N -0.196 1.212 0.050
C 0.576 -0.046 0.056
C 0.049 -1.025 -0.981
C 0.562 -0.609 1.473
C -0.788 -1.106 1.966
O 1.926 0.278 -0.170
C 2.202 0.938 -1.390
H -3.003 1.665 -1.436
H -3.384 1.391 0.371
H 0.665 -1.923 -0.974
H 0.069 -0.587 -1.977
H -0.981 -1.297 -0.760
H 1.295 -1.416 1.490
H 0.939 0.180 2.123
H -0.711 -1.408 3.009
H -1.547 -0.327 1.905
H -1.139 -1.966 1.400
H 2.095 0.270 -2.248
H 3.235 1.267 -1.331
H 1.556 1.807 -1.522

Transition state (Å), 34.8 kcal/mol above it:
C -1.964 1.407 -1.179
C -1.148 1.755 -0.121
N -0.321 1.712 0.716
C 0.655 -0.383 0.198
C -0.253 -0.873 -0.785
C 0.618 -0.774 1.642
C -0.761 -1.085 2.196
O 1.828 0.153 -0.123
C 2.002 0.641 -1.449
H -1.766 1.873 -2.135
H -3.001 1.192 -0.958
H 0.206 -1.127 -1.734
H -1.063 -0.002 -1.099
H -0.883 -1.670 -0.409
H 1.268 -1.650 1.738
H 1.084 0.033 2.204
H -0.685 -1.319 3.257
H -1.421 -0.228 2.081
H -1.216 -1.944 1.706
H 2.074 -0.179 -2.162
H 2.932 1.197 -1.438
H 1.178 1.301 -1.714

Product (Å), at -11.7 kcal/mol:
C -2.135 1.968 -0.574
C -1.288 2.198 0.590
N -0.617 2.371 1.515
C 0.799 -0.704 -0.034
C -0.103 -1.105 -0.939
C 0.664 -0.829 1.452
C -0.653 -1.409 1.932
O 1.990 -0.126 -0.334
C 2.275 0.072 -1.702
H -1.960 2.741 -1.317
H -3.181 1.991 -0.279
H 0.052 -1.013 -2.002
H -1.897 0.997 -0.999
H -1.013 -1.574 -0.602
H 1.498 -1.441 1.803
H 0.811 0.166 1.875
H -0.661 -1.461 3.020
H -1.494 -0.790 1.625
H -0.812 -2.416 1.547
H 2.278 -0.875 -2.244
H 3.262 0.521 -1.743
H 1.547 0.746 -2.160

Changing bonds at start, saddle and product (Å; atoms numbered as listed): N3–C4 1.48, 2.37, 3.72; C5–H13 1.09, 1.23, 2.76; C1–H13 3.75, 1.67, 1.09


CC(F)(Cl)/N=C1/NCO1 → C=[NH+]/C([O-])=N/C(C)(F)Cl (ring opening)

Reactant (Å):
C -1.687 -1.275 0.195
C -1.156 -0.660 -1.077
F -2.201 -0.473 -1.931
Cl -0.059 -1.836 -1.903
N -0.527 0.598 -0.919
C 0.504 0.722 -0.218
N 1.287 1.828 0.094
C 2.018 0.957 1.014
O 1.268 -0.171 0.502
H -2.370 -0.564 0.656
H -0.869 -1.497 0.873
H -2.221 -2.191 -0.044
H 0.851 2.687 0.387
H 3.077 0.861 0.798
H 1.821 1.114 2.072

Transition state (Å), 34.0 kcal/mol above it:
C -1.720 -1.354 0.042
C -1.096 -0.684 -1.159
F -2.096 -0.372 -2.037
Cl -0.041 -1.869 -2.027
N -0.388 0.516 -0.910
C 0.521 0.530 -0.023
N 1.130 1.769 0.377
C 2.136 1.333 1.135
O 1.094 -0.363 0.730
H -2.384 -0.637 0.522
H -0.948 -1.670 0.736
H -2.294 -2.214 -0.289
H 0.562 2.561 0.631
H 2.903 0.716 0.700
H 2.355 1.837 2.071

Product (Å), at -1.0 kcal/mol:
C -1.783 -1.503 -0.057
C -1.159 -0.608 -1.099
F -2.157 -0.086 -1.873
Cl -0.153 -1.617 -2.224
N -0.407 0.486 -0.614
C 0.574 0.222 0.190
N 1.207 1.586 0.503
C 2.236 1.683 1.237
O 1.131 -0.716 0.734
H -2.420 -0.889 0.578
H -1.006 -1.970 0.539
H -2.385 -2.264 -0.548
H 0.755 2.381 0.063
H 2.619 0.750 1.633
H 2.683 2.646 1.436

Bond lengths, start to saddle to product (Å; atoms in order): C8–O9 1.45, 2.03, 2.69